Lowest calculated barriers found (electronic energies, gas phase; relative to separate molecules; closed-shell steps only; machine-learned potential, ±0.8 kcal/mol)

Start: C=C/N=C(/C)SC=C
- C[C@@]12N=CCC[C@@H]1S2: activation energy 32.6 kcal/mol, ΔE -23.2 kcal/mol


Start: C/C=C(\O)S.CC1OC=CO1
- C=C[C@@](O)(S)[C@@H]1CO[C@@H](C)O1: activation energy 38.7 kcal/mol, ΔE -22.1 kcal/mol


Start: C=C=C(C#N)C(=S)C=C=CC
- C#CC(=C=N)C(=S)C=C=CC: activation energy 78.0 kcal/mol, ΔE 21.3 kcal/mol